Isomers by computed energy, kJ/mol (gas phase, no zero-point energy; best shapes found; from a machine-learned potential)

isomer,energy
C[C@H]1C(=O)[C@H](S)O[C@H]1Br,0
C[C@H]1C(=O)CSO[C@H]1Br,34 ± 3
C[C@@H](C(=O)C=S)[C@@H](O)Br,38 ± 3
C/C(=C(\O)C=S)C(O)Br,40 ± 3
C[C@@H]1[C@H](Br)O[C@@]1(O)C=S,86 ± 3
C[C@@H](C(O)=C=S)[C@@H](O)Br,101 ± 3
C/C(=C(\[O-])C=[SH+])C(O)Br,233 ± 9

isomer,energy
CC(C)/C=N/S,0
CC(C)/C=[NH+]/[S-],25 ± 9
CC(C)CN=S,73 ± 9

isomer,energy
C[C@@H]1C=CC(C)(C)[C@@H]1C,0
C[C@@H]1[C@@H]2C[C@@H]2CC1(C)C,37 ± 2
C[C@@H]1[C@@H]2C[C@H]1C(C)(C)C2,55 ± 2
CC(C)=C[C@H]1[C@H](C)[C@@H]1C,91 ± 2

isomer,energy
CC(=N)CCC(=O)SN,0
C/C(N)=C\CC(=O)SN,22 ± 3
C=C(N)CCC(=O)SN,22 ± 3
CC1(N)CC=C(SN)O1,48 ± 3